Calculated reactions (electronic energies, gas phase; reactants and products apart; closed-shell steps only)

C[C:1]1([SiH3:2])NCCC(=S)C1=[O:3] → C[C:1]1=C([O:3][SiH3:2])C(=S)CCN1 ([1,3] shift of a group): broken C1–Si2; formed Si2–O3; energy change -1.48 ± 0.03 eV, barrier 1.02 ± 0.03 eV

C[C:1]1([SiH3:2])NCCC(=[S:3])[C:4]1=O → C[C:1](NCCC([SH:3])=[C:4]=O)=[SiH2:2] (rearrangement): broken C1–C4, Si2–H5; formed S3–H5; energy change 1.55 ± 0.03 eV, barrier 1.93 ± 0.04 eV

CC1([SiH3])C(=O)C(=S)[CH2:2]C[NH:1]1 → CC1([SiH3])C(=O)C([S-])=[CH:2]C[NH2+:1]1 (hydrogen shift): broken C2–H3; formed N1–H3; energy change 1.30 ± 0.03 eV, barrier 2.20 ± 0.03 eV

C[C:1]1([SiH3])C(=[O:4])C(=S)C[CH2:3][NH:2]1 → C/[C:1]([SiH3])=C(/C(=S)C[CH:3]=[NH:2])[OH:4] (rearrangement): broken C1–N2, C3–H5; formed O4–H5; energy change 0.27 ± 0.03 eV, barrier 2.79 ± 0.03 eV

---

CN1CC[N:1]=C1[OH:2] → CN1CC[NH:1]C1=[O:2] ([1,3] hydrogen shift): broken O2–H3; formed N1–H3; energy change -0.75 ± 0.02 eV, barrier 1.69 ± 0.02 eV

C[N:1]1CCN=[C:2]1[OH:3] → C[NH:1]CCN=[C:2]=[O:3] (rearrangement): broken N1–C2, O3–H4; formed N1–H4; energy change 0.14 ± 0.02 eV, barrier 2.13 ± 0.02 eV

C[N:1]1C(O)=[N:3]C[CH2:2]1 → C/[N:1]=C(\O)[N:3]1C[CH2:2]1 ([1,3] shift of a group): broken N1–C2; formed C2–N3; energy change 1.28 ± 0.02 eV, barrier 3.41 ± 0.09 eV

OC1=N[CH2:3]C[N:2]1[CH3:1] → OC1=[N:2]C[CH:3]=N1.[CH4:1] (loss of methane): broken C1–N2, C3–H4; formed C1–H4; energy change 0.41 ± 0.02 eV, barrier 3.49 ± 0.09 eV

C[N:1]1C(O)=N[CH2:3][CH2:2]1 → C/[N:1]=C(O)/N=[CH:3]\[CH3:2] (rearrangement): broken N1–C2, C3–H4; formed C2–H4; energy change 0.54 ± 0.02 eV, barrier 3.57 ± 0.02 eV

OC1=[N:2]CCN1[CH3:1] → OC1=[N+]([CH2-:1])CC[NH:2]1 ([1,4] hydrogen shift): broken C1–H3; formed N2–H3; energy change 2.37 ± 0.02 eV, barrier 4.18 ± 0.02 eV

---

C=C(S)C1(C)CCC[N:1]=C1[NH2:2] → C=C(S)C1(C)CCC[NH:1]C1=[NH:2] ([1,3] hydrogen shift): broken N2–H3; formed N1–H3; energy change 0.10 ± 0.03 eV, barrier 2.01 ± 0.03 eV

CC1([C:2](S)=[CH2:1])CC[CH2:3]N=C1N → C[C@]12CC[C@H:3](N=C1N)[C@:2]2(S)[CH3:1] (rearrangement): broken C3–H4; formed C1–H4, C2–C3; energy change -0.57 ± 0.03 eV, barrier 3.79 ± 0.04 eV

C=C(S)[C:1]1(C)CCCN=[C:2]1[NH2:3] → C=C(S)[CH:1](C)CCCN=[C:2]=[NH:3] (rearrangement): broken C1–C2, N3–H4; formed C1–H4; energy change 0.84 ± 0.03 eV, barrier 4.19 ± 0.03 eV

---

O[C:2]1([OH:1])CCO[N:3]1CF → O[C:2](CCO[NH:3]CF)=[O:1] (rearrangement): broken O1–H4, C2–N3; formed N3–H4; energy change -0.31 ± 0.03 eV, barrier 1.55 ± 0.03 eV

FCN1OCC[C:2]1([OH:1])[OH:3] → FCN1OCC[C:2]1=[O:3].[OH2:1] (loss of water): broken O1–C2, O3–H4; formed O1–H4; energy change 0.03 ± 0.03 eV, barrier 1.79 ± 0.03 eV

OC1(O)CC[O:1][N:2]1[CH2:3]F → OC(O)(CC[OH:1])/[N:2]=[CH:3]/F (rearrangement): broken O1–N2, C3–H4; formed O1–H4; energy change -1.38 ± 0.03 eV, barrier 2.48 ± 0.09 eV

OC1(O)CC[O:1][N:2]1[CH2:3]F → OC(O)(CC[OH:1])/[N:2]=[CH:3]\F (rearrangement): broken O1–N2, C3–H4; formed O1–H4; energy change -1.17 ± 0.03 eV, barrier 3.35 ± 0.03 eV

OC1(O)N(CF)[O:3][CH2:2][CH2:1]1 → OC(O)(N(CF)[OH:3])[CH:1]=[CH2:2] (rearrangement): broken C1–H4, C2–O3; formed O3–H4; energy change 0.50 ± 0.03 eV, barrier 3.85 ± 0.03 eV

---

C=C1CCC1[PH2:3].NC1C[O:1][C:2]1=S → C=C1CC[C@@H]1[PH:3][O:1]C[C@@H](N)[CH:2]=S (two become one): broken O1–C2, P3–H4; formed O1–P3, C2–H4; energy change -1.07 ± 0.04 eV, barrier 2.45 ± 0.04 eV

PC1CC[C:3]1=[CH2:2].S=C1OCC1[NH2:1] → P[C@H]1CC[C@:3]1([NH:1][C@H]1COC1=S)[CH3:2] (addition): broken N1–H4; formed N1–C3, H4–C2; energy change -0.95 ± 0.04 eV, barrier 2.52 ± 0.04 eV

---

C[C@](F)(ON)[C@:2]1(N)[BH2-:1][OH+:4][C@H:3]1C → CC(F)(ON)/[C:2](N)=[CH:3]/C.[BH2:1][OH:4] (retro-[2+2] cycloaddition): broken B1–C2, C3–O4; energy change -0.76 ± 0.03 eV, barrier 0.82 ± 0.03 eV

---

C[C@H](NSO)[C@H:4]1[C@H:1](C)[CH2:2][S:3]1 → CC(NSO)/[CH:4]=[CH:1]/C.[CH2:2]=[S:3] (retro-[2+2] cycloaddition): broken C1–C2, S3–C4; energy change 1.40 ± 0.03 eV, barrier 2.58 ± 0.09 eV

C[C@@H]1C[S:1][C@H:2]1[C@H:3](C)NSO → CC(C[SH:1])/[CH:2]=[C:3](/C)NSO (rearrangement): broken S1–C2, C3–H4; formed S1–H4; energy change 0.04 ± 0.03 eV, barrier 2.59 ± 0.09 eV

C[C@H](NSO)[C@H:4]1[C@H:1](C)[CH2:2][S:3]1 → CC(NSO)[CH:4]=[S:3].C[CH:1]=[CH2:2] (retro-[2+2] cycloaddition): broken C1–C4, C2–S3; energy change 1.26 ± 0.03 eV, barrier 3.11 ± 0.09 eV

C[C@@H]1CS[C@H:1]1[C@H:2](C)[NH:3]SO → CC1CS/[C:1]1=[CH:2]\C.OS[NH2:3] (fragmentation): broken C1–H4, C2–N3; formed N3–H4; energy change 0.79 ± 0.03 eV, barrier 3.65 ± 0.03 eV

---

CO/C([CH:3](C#N)[CH2:2][CH3:1])=[CH:4]/Cl → CO/C(=[CH:3]\C#N)[CH2:4]Cl.[CH2:1]=[CH2:2] (loss of ethylene): broken C1–H5, C2–C3; formed C4–H5; energy change 1.12 ± 0.03 eV, barrier 2.59 ± 0.03 eV

CO/C(=C/Cl)[CH:3](C#[N:4])[CH2:2][CH3:1] → CO/C(=C/Cl)[CH:3]=C=[NH:4].[CH2:1]=[CH2:2] (loss of ethylene): broken C1–H5, C2–C3; formed N4–H5; energy change 2.22 ± 0.03 eV, barrier 2.93 ± 0.03 eV

CC[CH:1](C#N)/[C:2](=C\Cl)[O:3]C → CC[C:1](C#N)=[C:2]=CCl.C[OH:3] (loss of methanol): broken C1–H4, C2–O3; formed O3–H4; energy change 1.44 ± 0.03 eV, barrier 3.32 ± 0.03 eV

CC[CH:1](C#[N:2])/C(=C\Cl)OC → CC[C:1](=C=[NH:2])/C(=C\Cl)OC (rearrangement): broken C1–H3; formed N2–H3; energy change 1.04 ± 0.03 eV, barrier 3.82 ± 0.03 eV

CCC(/C(=C\Cl)O[CH3:3])[C:1]#[N:2] → CCC1/C(=C\Cl)O[CH2:3][C:1]1=[NH:2] (rearrangement): broken C3–H4; formed C1–C3, N2–H4; energy change -0.09 ± 0.03 eV, barrier 4.40 ± 0.03 eV

CO/[C:2](C(C#N)C[CH3:1])=[CH:3]/Cl → CO[C@:2]1([CH2:3]Cl)[C@@H](C#N)C[CH2:1]1 (rearrangement): broken C1–H4; formed C1–C2, C3–H4; energy change 0.06 ± 0.03 eV, barrier 4.58 ± 0.09 eV